[1,5] shift of a group, calculated barrier and reaction energy (gas phase, no zero-point energy; closed-shell steps only)

barrier, reaction energy in kcal/mol
- N#CSCC1(N=N)COC1 → N#C/[NH+]=N/C1(C[S-])COC1: 62.1 ± 0.8, 38.8 ± 0.8
- C[S+](O[B-](F)(F)F)C1=CC1 → C[S+](OB(F)F)[C-]1CC1F: 31.1 ± 0.7, 15.9 ± 0.7
- C=C=C=CC(C=O)OC → CO/C=C/C#CCC=O: 59.4 ± 0.4, -16.3 ± 0.4
- O=C/C(F)=N\C(S)CO → OCO/C=C(F)\N=C\S: 56.4 ± 0.7, 7.0 ± 0.6
- C=C(C)/C(C)=C1\CON1S → CC1=C(C)/C(=N\S)COC1: 24.2 ± 2.2, -58.6 ± 0.7
- C[SiH2]C1C/C1=C\C=O → C[SiH2]/C=C1\C=COC1: 34.0 ± 0.6, -17.5 ± 0.6
- CC/C=C1\C(=O)COC1Br → C=CC1=C(OC)COC1Br: 73.5 ± 0.7, 20.2 ± 0.7
- CCCC(=O)/C(C)=C(/C)OC → CCC/C(OC)=C(\C)C(C)=O: 56.2 ± 0.4, -0.4 ± 0.4
- C/C=C(\CBr)C(Cl)=C=C(C)N → CC(C)/C(CBr)=C(/Cl)C#CN: 77.8 ± 0.8, 7.7 ± 0.8
- CCC1=NCC/C1=N/C → C=N/C(CC)=C1\CN1C: 80.9 ± 0.6, 47.5 ± 0.6